Computed activation energies (gas phase, electronic energies; relative to separate molecules; ±3 kJ/mol)

CC(=O)OC[C:1]#[N:2].[N+](=[NH:3])=[N-:4]>>CC(=O)OC[C:1](=[NH:2])[N:4]=[N+]=[N-:3]
broken N3–H5; formed C1–N4, N2–H5
Ea = 90 kJ/mol

CC(=O)OC[C:1]#[N:2].[N+](=[NH:3])=[N-:4]>>CC(=O)OC[c:1]1[n:2][n:4]n[nH:3]1
formed C1–N3, N2–N4
Ea = 98 kJ/mol

C[C:1](OCC#N)=[O:2].[N+](=[NH:3])=[N-:4]>>C[C:1](OCC#N)([OH:2])[N:4]=[N+]=[N-:3]
broken N3–H5; formed C1–N4, O2–H5
Ea = 125 kJ/mol

C[C:1](OCC#N)=[O:2].[N+](=[NH:3])=[N-:4]>>C[C:1]1(OCC#N)[O:2][NH:3]N=[N:4]1
formed C1–N4, O2–N3
Ea = 209 kJ/mol

C[C:2](=O)[O:1]CC#N.N=[N+]=[N-:3]>>C[C:2](=O)[N:3](N=N)[O:1]CC#N
broken O1–C2; formed O1–N3, C2–N3
Ea = 325 kJ/mol

---

NC[C:1]#[N:2].[N+](=[NH:3])=[N-:4]>>NC[C:1](=[NH:2])[N:4]=[N+]=[N-:3]
broken N3–H5; formed C1–N4, N2–H5
Ea = 88 kJ/mol

NC[C:1]#[N:2].[N+](=[NH:3])=[N-:4]>>NC[c:1]1[n:2][n:4]n[nH:3]1
formed C1–N3, N2–N4
Ea = 113 kJ/mol

NC[C:1]#[N:2].[N+](=[NH:3])=[N-:4]>>NC[c:1]1[n:2][nH:3]n[n:4]1
formed C1–N4, N2–N3
Ea = 136 kJ/mol

N#CC[NH2:1].[N-]=[N+:3]=[NH:2]>>N#CC[NH2+:1][NH-:2].N#[N:3]
broken N2–N3; formed N1–N2
Ea = 155 kJ/mol

NC[C:1]#[N:2].[N-]=[N+:4]=[NH:3]>>N#[N:4].NC[C:1]1=[N:2][NH:3]1
broken N3–N4; formed C1–N3, N2–N3
Ea = 176 kJ/mol